Calculated reaction path (electronic energies, gas phase; machine-learned potential, ±0.6 kcal/mol)

OC1CN=C1S → C=N/C(S)=C/O (ring opening)

Start (Å)
O -0.07 -1.87 0.38
C -0.58 -0.58 0.21
C -0.51 0.12 -1.16
N 0.26 1.24 -0.52
C 0.27 0.61 0.60
S 1.03 1.04 2.11
H 0.82 -1.90 0.02
H -1.57 -0.58 0.66
H 0.09 -0.41 -1.90
H -1.45 0.44 -1.61
H 1.58 2.15 1.62

Saddle point (Å), 28.5 kcal/mol above the start
O -0.14 -1.89 0.85
C -0.58 -0.69 0.39
C -0.59 0.46 -1.37
N -0.22 1.37 -0.41
C 0.13 0.53 0.55
S 1.31 0.82 1.81
H 0.82 -1.88 0.88
H -1.66 -0.63 0.40
H 0.15 -0.21 -1.77
H -1.41 0.72 -2.04
H 2.05 1.68 1.10

Product (Å), -2.8 kcal/mol from the start
O 0.09 -1.97 1.30
C -0.41 -0.97 0.55
C -0.80 1.01 -1.50
N -0.54 1.29 -0.29
C 0.07 0.29 0.49
S 1.38 0.76 1.57
H 0.89 -1.63 1.72
H -1.31 -1.25 0.01
H -0.51 0.06 -1.96
H -1.31 1.75 -2.11
H 2.32 0.93 0.63

Bond lengths, start to saddle to product (Å; atoms in order): C2–C3 1.55, 2.10, 2.88


C=C(C#CN)C#CCC → C=C1C(=C=N)/C1=C/CC

Start (Å)
C -1.89 1.18 -1.38
C -1.38 0.22 -0.59
C -2.18 -0.83 -0.05
C -2.85 -1.74 0.40
N -3.61 -2.70 0.96
C 0.02 0.20 -0.25
C 1.19 0.15 0.03
C 2.62 0.15 0.35
C 3.23 1.54 0.24
H -1.25 1.96 -1.77
H -2.94 1.19 -1.63
H -4.41 -2.96 0.42
H -3.09 -3.52 1.25
H 3.13 -0.54 -0.32
H 2.75 -0.24 1.36
H 4.30 1.51 0.47
H 3.11 1.93 -0.77
H 2.75 2.23 0.93

Saddle point (Å), 48.6 kcal/mol above the start
C -1.79 2.10 -1.56
C -1.64 0.98 -0.85
C -2.56 -0.01 -0.37
C -2.44 -1.17 0.07
N -1.85 -2.11 0.73
C -0.46 0.37 -0.32
C 0.24 -0.51 0.26
C 1.66 -0.77 0.64
C 2.52 0.49 0.59
H -0.93 2.70 -1.83
H -2.77 2.40 -1.89
H -1.78 -2.99 0.23
H -0.60 -1.45 0.62
H 2.06 -1.53 -0.02
H 1.67 -1.20 1.64
H 3.55 0.26 0.87
H 2.52 0.91 -0.42
H 2.13 1.24 1.27

Product (Å), +8.8 kcal/mol from the start
C -1.27 1.75 -0.92
C -1.13 0.54 -0.38
C -1.77 -0.68 0.04
C -2.84 -1.42 0.14
N -3.86 -2.06 0.39
C -0.34 -0.51 0.19
C 0.81 -1.05 0.59
C 2.15 -0.38 0.52
C 2.11 1.02 -0.07
H -0.41 2.38 -1.06
H -2.24 2.11 -1.23
H -4.18 -2.69 -0.34
H 0.78 -2.05 1.01
H 2.82 -1.01 -0.07
H 2.58 -0.35 1.52
H 3.11 1.46 -0.09
H 1.73 1.01 -1.09
H 1.47 1.68 0.52

Changing bonds at start, saddle and product (Å; atoms numbered as listed): N5–H13 1.01, 1.42, 4.67; C3–C6 2.44, 2.14, 1.45; C7–H13 5.76, 1.31, 1.08


CSC(O)(Br)CCO → Br.CSC(=O)CCO (loss of hydrogen bromide)

Start (Å)
C -0.91 1.73 -1.92
S -1.21 0.28 -0.90
C 0.46 -0.15 -0.44
O 1.12 0.99 0.01
Br 1.46 -0.82 -2.05
C 0.47 -1.28 0.58
C -0.09 -0.90 1.95
O -1.50 -0.86 1.99
H -0.28 1.45 -2.77
H -0.45 2.52 -1.34
H -1.89 2.05 -2.28
H 2.05 0.78 0.12
H 1.51 -1.59 0.70
H -0.08 -2.13 0.17
H 0.20 -1.67 2.66
H 0.34 0.04 2.27
H -1.80 -0.13 1.45

Saddle point (Å), 17.0 kcal/mol above the start
C -0.94 1.74 -1.91
S -1.31 0.28 -0.93
C 0.21 -0.03 -0.26
O 1.09 0.93 -0.23
Br 2.07 -0.96 -2.15
C 0.36 -1.24 0.60
C -0.06 -0.91 2.05
O -1.46 -0.75 2.19
H -0.09 1.50 -2.55
H -0.71 2.58 -1.27
H -1.83 1.93 -2.51
H 1.92 0.50 -0.60
H 1.41 -1.52 0.58
H -0.24 -2.06 0.22
H 0.21 -1.77 2.66
H 0.49 -0.04 2.41
H -1.70 0.13 1.90

Product (Å), -7.2 kcal/mol from the start
C -1.57 2.00 -1.56
S -1.81 0.42 -0.74
C -0.13 -0.05 -0.54
O 0.79 0.65 -0.92
Br 3.82 -0.49 -0.29
C 0.07 -1.35 0.19
C 0.33 -1.10 1.68
O -0.83 -0.68 2.38
H -1.09 1.84 -2.52
H -0.95 2.65 -0.95
H -2.56 2.43 -1.70
H 2.55 0.08 -0.63
H 0.94 -1.85 -0.24
H -0.80 -2.00 0.09
H 0.64 -2.03 2.15
H 1.15 -0.38 1.80
H -1.13 0.15 2.01

Changing bonds at start, saddle and product (Å; atoms numbered as listed): C3–Br5 2.02, 2.81, 3.98; O4–H12 0.96, 1.01, 1.87; Br5–H12 2.76, 2.13, 1.44